Isomers, calculated energies in kcal/mol (gas phase, no zero-point energy; best shapes found)

| isomer | energy |
|---|---|
| COC(=O)C(=O)/C=C(\O)C(C)=O | 0.0 |
| COC(=O)C(=O)CC(=O)C(C)=O | 4.2 ± 0.5 |
| COC(=O)C(=O)/C=C(/O)C(C)=O | 8.2 ± 0.5 |
| COC(=O)/C(O)=C\C(=O)C(C)=O | 8.9 ± 0.5 |
| COC1(O)OC(C(C)=O)=CC1=O | 13.4 ± 0.5 |

| isomer | energy |
|---|---|
| O=C(CC(=O)c1ccco1)B(O)O | 0.0 |
| O=C1CC(O)(c2ccco2)OB1O | 8.1 ± 0.9 |
| O=CC=C=CC(=O)CC(=O)B(O)O | 34.3 ± 0.9 |
| O=C(B(O)O)[C@@H]1C(=O)[C@]12C=CCO2 | 50.5 ± 0.9 |

| isomer | energy |
|---|---|
| C=CC/C(N)=N/OC | 0.0 |
| C/C=C\C(=N)NOC | 10.4 ± 0.6 |
| C=C/C=C(\N)NOC | 15.6 ± 0.6 |
| C=C/C=C(\[NH3+])[N-]OC | 52.8 ± 0.6 |

| isomer | energy |
|---|---|
| NC(=O)C1(O)CC(=O)CN1 | 0.0 |
| NC/C(O)=C/C(=O)C(N)=O | 3.8 ± 0.7 |
| NCC(=O)CC(=O)C(N)=O | 6.4 ± 0.7 |
| NCC1=CC(=O)C(N)(O)O1 | 20.5 ± 0.7 |
| N=C(O)C(=O)CC(=O)CN | 21.2 ± 0.7 |

| isomer | energy |
|---|---|
| CCC(=O)/C=C\O | 0.0 |
| CC/C(O)=C/C=O | 0.8 ± 0.3 |
| C=COC(=O)CC | 4.1 ± 0.3 |
| CCC(=O)CC=O | 5.5 ± 0.3 |
| CCC(=O)/C=C/O | 8.5 ± 0.3 |
| C/C=C1/CC(O)O1 | 26.4 ± 0.3 |
| C/C=C1\CC(O)O1 | 27.0 ± 0.3 |

| isomer | energy |
|---|---|
| CB1C=CN=C(N)O1 | 0.0 |
| CB1C=CNC(=N)O1 | 5.1 ± 0.6 |
| CB(O)/C=C\N=C=N | 25.8 ± 0.6 |
| CB(/C=C\N)OC#N | 28.8 ± 0.6 |